Calculated barriers (electronic energies, gas phase; closed-shell steps only; ±0.8 kcal/mol)

From CC(=O)Cc1cc(=O)[nH]c(=O)[nH]1

| product | barrier (kcal/mol) |
|---|---|
| C=C1CC(=O)NC(=O)N1.C=C=O | 65.9 |
| CC(=O)CC(=N)C=C=O.N=C=O | 68.9 |
| CC(=O)CC1=[NH+]C([O-])=NC(=O)C1 | 86.1 |
| C=C=O.Cc1cc(=O)[nH]c(=O)[nH]1 | 104.0 |